Isomers, calculated energies in kJ/mol (gas phase, electronic energies; best shapes found; machine-learned potential, ±2 kJ/mol)

isomer,energy
C=C(N)/C(C=C=N)=N/S,0
N=C1CC2=C(N)CN2S1,16
N=C/C=C1\C(=N)CN1S,36
N=C=CC1=C(N)CN1S,98
C/[N+](S)=C(\[C][NH-])C=C=N,126
N=C=CC1C(=[NH2+])CN1[S-],176

isomer,energy
CC(=S)SNC(C)C,0
CC(=S)C(C)(C)NS,32
CC1(C)NSC1(C)S,45

isomer,energy
C=C(C)C(C)[Si](C)(C)C,0
CC(C)=C(C)[Si](C)(C)C,4
C=C(C(C)C)[Si](C)(C)C,6
C[C@@H]1C[C@@]1(C)[Si](C)(C)C,28
CC(C)C1(C)C[Si]1(C)C,83

isomer,energy
CC1=NCOC(C)C1,0
C=C1CC(C)OCN1,35
C=C(/C=C/C)NCO,72
C=NC(=C)CC(C)O,82
C=CCC(=C)NCO,90
C[C@@H]1C[C@@]2(CN2)CO1,100
C=C1[CH-]C(C)OC[NH2+]1,279
[CH-]=C1CC(C)OC[NH2+]1,344

isomer,energy
CB(C)/C(N)=C\N,0
C[B-]1(C)C[NH+]=C1N,9
CB(C)C(N)C=N,24
CB(C)C1(N)CN1,69

isomer,energy
CN(CCl)C(=C=C=N)OCCl,0
CN(C#CC(=N)OCCl)CCl,0
NC(=C=C1CN1CCl)OCCl,104

isomer,energy
C#COC(=C)C1=C(F)CCS1,0
FC1=C(C2=[O+][C-]=CC2)SCC1,55
C#COC(=C)C(=S)/C(F)=C\C,78
C#COC(=C)C(=S)C(F)C=C,81

isomer,energy
C[C@@]1(N)N[C@H](O)[C@@H]1Cl,0
C[C@@]1(N)NOC[C@@H]1Cl,103
CC(=N)C(Cl)CON,150

isomer,energy
C=CC(N=C)NCO,0
C=CC(N=C)NOC,165
C=NC1CCN1OC,177

isomer,energy
N/N=C/C1CNCS1,0
C=NCC(S)/C=N/N,68
C=NCSC/C=N/N,84